Computed reactions, easiest found (gas phase, electronic energies; reactants and products apart; closed-shell steps only; from a machine-learned potential)

CSC(O)(O)N(C)C(C)=O
  C/N=C(\C)O.CSC(=O)O   activation energy 13.1 ± 0.7 kcal/mol   ΔE = 6.4 ± 0.7 kcal/mol
  CC(=O)N(C)C(=O)O.CS   activation energy 29.4 ± 0.7 kcal/mol   ΔE = -8.0 ± 0.7 kcal/mol
  CSC(C)(O)N(C)C(=O)O   activation energy 33.3 ± 0.7 kcal/mol   ΔE = -7.6 ± 0.7 kcal/mol
  C=C(O)N(C)C(O)(O)SC   activation energy 71.2 ± 0.7 kcal/mol   ΔE = 26.3 ± 0.7 kcal/mol

---

N=C(Cl)CF.N=CC1CC1=N
  N=C[C@@H]1C[C@]1(N)N/C(Cl)=C\F   activation energy 37.8 ± 0.8 kcal/mol   ΔE = -21.9 ± 0.8 kcal/mol
  N=CC1=C(NC(N)(Cl)CF)C1   activation energy 44.0 ± 0.8 kcal/mol   ΔE = -6.9 ± 0.8 kcal/mol

---

C=CC/N=C1/OCC(Cl)C1=C
  C=C/C=N\C1=C(C)C(Cl)CO1   activation energy 35.7 ± 0.8 kcal/mol   ΔE = -6.3 ± 0.8 kcal/mol
  C=CC/N=C1/OC=CC1=C.Cl   activation energy 59.9 ± 0.8 kcal/mol   ΔE = 10.9 ± 0.8 kcal/mol
  C=CC/N=C1/OC(Cl)C=C1C   activation energy 85.0 ± 2.1 kcal/mol   ΔE = -7.7 ± 0.8 kcal/mol

---

C[C@@]1(P)C[C@@H](N)CCO1
  CC(=P)CC(N)CCO   activation energy 54.0 ± 0.6 kcal/mol   ΔE = 11.4 ± 0.7 kcal/mol
  CC(C)(P)OCCC=N   activation energy 104.8 ± 0.6 kcal/mol   ΔE = 16.5 ± 0.6 kcal/mol
  CCOC(C)(P)CC=N   activation energy 106.2 ± 0.7 kcal/mol   ΔE = 16.9 ± 0.6 kcal/mol

---

NC(=O)C=C=CCCO
  C=C/C=C\C(N)=O.C=O   activation energy 47.2 ± 0.6 kcal/mol   ΔE = 9.9 ± 0.6 kcal/mol
  C=C/C=C/C(N)=O.C=O   activation energy 49.2 ± 0.6 kcal/mol   ΔE = 8.4 ± 0.6 kcal/mol
  Nc1ccc(CCO)o1   activation energy 58.0 ± 0.6 kcal/mol   ΔE = -10.8 ± 0.7 kcal/mol
  C#CCCCO.N=C=O   activation energy 64.0 ± 0.6 kcal/mol   ΔE = 21.9 ± 0.6 kcal/mol
  [NH3+]/C([O-])=C\C#CCCO   activation energy 66.4 ± 0.7 kcal/mol   ΔE = 35.7 ± 0.6 kcal/mol
  C=CC=C=CC(N)=O.O   activation energy 68.4 ± 0.6 kcal/mol   ΔE = 11.6 ± 0.6 kcal/mol
  C=C=CCCO.N=C=O   activation energy 79.6 ± 0.7 kcal/mol   ΔE = 21.0 ± 0.6 kcal/mol

---

CC(C)(Cl)N=N
  C=C(C)N=N.Cl   activation energy 58.0 ± 0.5 kcal/mol   ΔE = 20.6 ± 0.4 kcal/mol
  C=C(C)Cl.N=N   activation energy 65.5 ± 0.4 kcal/mol   ΔE = 25.9 ± 0.4 kcal/mol

---

CC12CC1=C2Br.CCSC1CS1
  CCS[C@@]1([C@H]2CC(C)=C2Br)CS1   activation energy 11.8 ± 0.8 kcal/mol   ΔE = -76.3 ± 0.9 kcal/mol
  CCS[C@@H]1S[C@@H]1[C@H]1CC(C)=C1Br   activation energy 16.2 ± 0.8 kcal/mol   ΔE = -77.0 ± 0.8 kcal/mol

---

NC1(OC(=O)O)C=C(F)O1
  N/C(=C/C(=O)F)OC(=O)O   activation energy 2.5 ± 0.7 kcal/mol   ΔE = -38.1 ± 0.7 kcal/mol
  NC1=CC(F)(OC(=O)O)O1   activation energy 32.3 ± 0.8 kcal/mol   ΔE = -6.0 ± 0.7 kcal/mol